Calculated reaction energies (gas phase, no zero-point energy; products apart; closed-shell steps only; ±0.8 kcal/mol)

c1ccc(Cc2ccncn2)cc1

| product | reaction energy (kcal/mol) | kind |
|---|---|---|
| C1=C/C(=C\c2ccccc2)N=CN1 | 16 | [1,5] hydrogen shift |
| C1=CC2C(=CC1)Cc1ncncc12 | 19 |  |

* * *

C=C(C)C(CC)C(=C)C(C)=O

| product | reaction energy (kcal/mol) | kind |
|---|---|---|
| C=C1CO[C@H](C)C(=C)[C@@H]1CC | 8 |  |
| C=C1CC[C@H](C(C)=O)[C@@H]1CC | -13 |  |

* * *

CCN(C)/N=C(\F)CS

| product | reaction energy (kcal/mol) | kind |
|---|---|---|
| CCN(C)N=C=CS.F | 28 | loss of hydrogen fluoride |
| C/N=N/C(F)CS.C=C | 26 | loss of ethylene |
| CCN(C)N/C(F)=C\S | 10 | [1,3] hydrogen shift |
| CN1CCC(F)(CS)N1 | -10 |  |

* * *

CC(=O)Nc1nccc(CCl)n1

| product | reaction energy (kcal/mol) | kind |
|---|---|---|
| C/C(O)=N\c1nccc(CCl)n1 | 13 | [1,3] hydrogen shift |
| CC(=O)/N=c1\nc(CCl)cc[nH]1 | 19 | [1,3] hydrogen shift |
| CC(=O)NC1=NC=C/C(=C\Cl)N1 | 13 | [1,3] hydrogen shift |
| C=C(O)Nc1nccc(CCl)n1 | 18 | [1,3] hydrogen shift |
| C.O=C=Nc1nccc(CCl)n1 | 18 | loss of methane |